Computed activation energies (electronic energies, gas phase; relative to separate molecules; closed-shell steps only)

reaction, barrier (kcal/mol)
C=C(C(C)OC)C(C)(C)O >> C/C=C(\C)C(C)(C)O.C=O  49.4 ± 0.5
C=C(C(C)OC)C(C)(C)O >> CO[C@H](C)[C@]1(C)OC1(C)C  67.5 ± 0.4
C=C(C(C)OC)C(C)(C)O >> C/C=C(\COC)C(C)(C)O  71.5 ± 0.4
C=C(C(C)OC)C(C)(C)O >> C.C=C(C(C)=O)C(C)OC  87.9 ± 0.4
O=C=C1C2SN12 >> [O+]#CC1=NC1[S-]  2.9 ± 0.5
O=C=C1C2SN12 >> O=C1SN2C=C12  25.6 ± 0.5
NCC(=O)CP >> NCC1(O)CP1  51.0 ± 0.4
NCC(=O)CP >> N/C=C(/O)CP  68.6 ± 0.4
NCC(=O)CP >> C=P.NCC=O  70.8 ± 2.0
NCC(=O)CP >> NCC1CPO1  82.1 ± 0.5
FC(F)(F)O[SiH2]Cl.c1c[nH]cn1 >> FC(F)(F)O[Si@H](Cl)[C@@H]1C=NCN1  36.9 ± 0.8
FC(F)(F)O[SiH2]Cl.c1c[nH]cn1 >> FC(F)(F)O[Si@H](Cl)[C@H]1N=CCN1  41.2 ± 0.8
FC(F)(F)O[SiH2]Cl.c1c[nH]cn1 >> FC(F)(F)O[Si@H](Cl)[C@@H]1CNC=N1  57.6 ± 0.9
C=CC[SiH2]Cl.c1ccncc1 >> Cl[SiH2]C[C@H]1C[C@@H]2C=C[C@H]1C=N2  31.7 ± 0.8
C=CC[SiH2]Cl.c1ccncc1 >> Cl[SiH2]C[C@H]1C[C@H]2C=C[C@@H]1N=C2  35.6 ± 0.8
C=CC[SiH2]Cl.c1ccncc1 >> C=CC[SiH](Cl)N1C=CCC=C1  48.0 ± 0.8
C=CC[SiH2]Cl.c1ccncc1 >> Cl[SiH2]/C=C\CC1CC=CC=N1  49.7 ± 0.8
C=CC[SiH2]Cl.c1ccncc1 >> Cl[SiH2]/C=C/CC1CC=CC=N1  49.7 ± 0.8
C=CC[SiH2]Cl.c1ccncc1 >> Cl[SiH2]/C=C\CC1C=CN=CC1  50.5 ± 0.8
C=CC[SiH2]Cl.c1ccncc1 >> Cl[SiH2]/C=C/CC1C=NC=CC1  50.8 ± 0.8
C=CC[SiH2]Cl.c1ccncc1 >> Cl[SiH2]C/C=C/C1C=CCC=N1  55.6 ± 0.8
C=CC[SiH2]Cl.c1ccncc1 >> C=CC[SiH](Cl)C1C=CNC=C1  58.3 ± 0.8
C=C(CC)C(S)OO >> C=C(/C=[O+]/[O-])CC.S  40.1 ± 0.6
C=C(CC)C(S)OO >> C=C(C=S)CC.OO  42.2 ± 0.6
C=C(CC)C(S)OO >> CC[C@]1(C)S[C@H]1OO  48.0 ± 0.6
C=C(CC)C(S)OO >> C=CCC.OOC=S  76.2 ± 0.7
NCN1COCCC1CO >> C=C1CCOCN1CN.O  76.0 ± 0.7
NCN1COCCC1CO >> C=CC(CO)N(CN)CO  83.5 ± 0.7
NCN1COCCC1CO >> N/C=N/COCCCCO  88.8 ± 2.1
NCN1COCCC1CO >> C=O.NCN1CCCOC1  101.5 ± 0.7
BO.CC[SiH2]Cl >> CC[SiH2][OH+][BH2-]Cl  17.6 ± 0.4
BO.CC[SiH2]Cl >> CCBO.[SiH3]Cl  35.0 ± 0.4
BO.CC[SiH2]Cl >> BO[SiH](Cl)CC.[H][H]  38.0 ± 0.4
BO.CC[SiH2]Cl >> CC(BO)[SiH2]Cl.[H][H]  40.8 ± 0.4
BO.CC[SiH2]Cl >> B=O.CC[SiH3].Cl  44.5 ± 0.4
BO.CC[SiH2]Cl >> BO[SiH2]Cl.CC  49.3 ± 0.4
C=C=C=C(C)C(C)=N >> C=CC#CC.CC#N  43.9 ± 0.6
C=C=C=C(C)C(C)=N >> CC1=C(C)NCC#C1  60.0 ± 0.7
C=C=C=C(C)C(C)=N >> C=C=C=CC.CC#N  102.5 ± 0.6
NC1(CS)CCS1 >> N=C(CS)CCS  36.1 ± 0.5
NC1(CS)CCS1 >> N/C(=C/S)CCS  37.1 ± 0.5
NC1(CS)CCS1 >> NC1(S)CCSC1  45.7 ± 0.5
NC1(CS)CCS1 >> C=C.NC(=S)CS  62.3 ± 0.5
NC1(CS)CCS1 >> N.SCC1=CCS1  77.3 ± 0.5
NC1(CS)CCS1 >> CCSC(=N)CS  95.9 ± 0.5
CC(C)C(C=O)CN >> C=N.CC(C)/C=C/O  46.2 ± 0.6
CC(C)C(C=O)CN >> CC(C)/C(=C/O)CN  48.5 ± 0.6
CC(C)C(C=O)CN >> CC(C)[C@H]1CN[C@@H]1O  49.2 ± 0.6
CC(C)C(C=O)CN >> CC(C)C(C=N)CO  54.6 ± 0.6
CC(C)C(C=O)CN >> C=CC.NC/C=C\O  60.4 ± 0.6
CC(C)C(C=O)CN >> C=O.CC(C)=CCN  68.3 ± 0.6
CC(C)C(C=O)CN >> C=N.CC(C)CC=O  102.5 ± 0.6
CC(C)C(C=O)CN >> CC(C)CCNC=O  107.4 ± 0.6
C=[N+](C)[O-].FC(F)(F)c1ccc([SiH2]Cl)cc1 >> CN1C[C@H]2C(C(F)(F)F)=CC=C([SiH2]Cl)[C@H]2O1  23.1 ± 1.1